Computed activation energies (electronic energies, gas phase; relative to separate molecules; ±0.6 kcal/mol)

Reactant: C#C/C=C/C=C.[SiH4]
Product: C#CC([SiH3])/C=C\C
Barrier: 33 kcal/mol

Reactant: C#C/C=C/C=C.[SiH4]
Product: C=C=CC([SiH3])C=C
Barrier: 38 kcal/mol

Reactant: C#C/C=C/C=C.[SiH4]
Product: C=CCC=C=C[SiH3]
Barrier: 45 kcal/mol

Reactant: C#C/C=C/C=C.[SiH4]
Product: C#CC([SiH3])/C=C/C
Barrier: 52 kcal/mol

Reactant: C#C/C=C/C=C.[SiH4]
Product: C#CC/C=C/C[SiH3]
Barrier: 56 kcal/mol

* * *

Reactant: C=C/C=C/P(C)C.[SiH4]
Product: CP(C)C/C=C\C[SiH3]
Barrier: 33 kcal/mol

Reactant: C=C/C=C/P(C)C.[SiH4]
Product: C/C=C\C([SiH3])P(C)C
Barrier: 34 kcal/mol

Reactant: C=C/C=C/P(C)C.[SiH4]
Product: CP(C)C/C=C/C[SiH3]
Barrier: 52 kcal/mol

Reactant: C=C/C=C/P(C)C.[SiH4]
Product: CC([SiH3])/C=C/P(C)C
Barrier: 60 kcal/mol

* * *

Reactant: C=C/C=C/C#CC.[SiH4]
Product: CC#CC([SiH3])/C=C\C
Barrier: 32 kcal/mol

Reactant: C=C/C=C/C#CC.[SiH4]
Product: C=CC([SiH3])C=C=CC
Barrier: 39 kcal/mol

Reactant: C=C/C=C/C#CC.[SiH4]
Product: C=CCC=C=C(C)[SiH3]
Barrier: 45 kcal/mol

Reactant: C=C/C=C/C#CC.[SiH4]
Product: C=C/C=C/C([SiH3])=C/C
Barrier: 49 kcal/mol

Reactant: C=C/C=C/C#CC.[SiH4]
Product: CC#CC([SiH3])/C=C/C
Barrier: 52 kcal/mol

Reactant: C=C/C=C/C#CC.[SiH4]
Product: CC#CC/C=C/C[SiH3]
Barrier: 56 kcal/mol

* * *

Reactant: C=C/C=C/Cl.[SiH4]
Product: C/C=C\C([SiH3])Cl
Barrier: 33 kcal/mol

Reactant: C=C/C=C/Cl.[SiH4]
Product: [SiH3]C/C=C\CCl
Barrier: 34 kcal/mol